Computed reactions, easiest found (gas phase, no zero-point energy; products apart; closed-shell steps only)

**COC(C)COC(O)(O)O**
* COC(C)COC(=O)O.O, Ea = 39.9 ± 0.4 kcal/mol; energy change -4.1 ± 0.4 kcal/mol  (loss of water)
* C/C=C/OC(O)(O)O.CO, Ea = 74.1 ± 0.4 kcal/mol; energy change 18.0 ± 0.4 kcal/mol  (loss of methanol)
* C=C(C)OC.OC(O)(O)O, Ea = 74.8 ± 0.4 kcal/mol; energy change 8.8 ± 0.4 kcal/mol

* * *

**CC1(C)CCC=CS1**
* C=C(C)C.C=CC=S, Ea = 56.1 ± 0.6 kcal/mol; energy change 41.9 ± 0.6 kcal/mol  (retro-[4+2] cycloaddition)
* C=C(C)CCCC=S, Ea = 61.4 ± 0.6 kcal/mol; energy change 23.1 ± 0.6 kcal/mol
* CC(C)=CCCC=S, Ea = 77.9 ± 0.6 kcal/mol; energy change 21.6 ± 0.6 kcal/mol
* C[C@]12CC[C@H](CS1)C2, Ea = 105.4 ± 0.6 kcal/mol; energy change -9.1 ± 0.6 kcal/mol
* C=C1CCC(C)(C)S1, Ea = 122.4 ± 0.7 kcal/mol; energy change 0.9 ± 0.6 kcal/mol

* * *

**O=C(F)O[C@H]1N=C2[SiH2][C@@H]21**
* N#C[SiH2]/C=C/OC(=O)F, Ea = 4.9 ± 0.6 kcal/mol; energy change -84.5 ± 0.6 kcal/mol
* O=C(F)O/C=N/C1=C[SiH2]1, Ea = 19.0 ± 0.7 kcal/mol; energy change -38.7 ± 0.6 kcal/mol  (ring opening)

* * *

**C=C(C)/N=C(\CC)ON**
* CCC1(ON)CC(C)=N1, Ea = 39.1 ± 0.6 kcal/mol; energy change 8.3 ± 0.6 kcal/mol  (ring closure (ring of 4))
* CC1(C)CCC(ON)=N1, Ea = 87.9 ± 0.7 kcal/mol; energy change -17.9 ± 0.6 kcal/mol

* * *

**CC1CN=C=C(F)N(C)S1**
* C/N=C(/F)C1=NCC(C)S1, Ea = 33.3 ± 2.1 kcal/mol; energy change -54.2 ± 0.7 kcal/mol  ([1,3] shift of a group)

* * *

**C=N/C(=C(\S)CC)C(N)O**
* CCC(=S)/C(=N\C)C(N)O, Ea = 26.5 ± 0.7 kcal/mol; energy change -4.6 ± 0.7 kcal/mol  ([1,5] hydrogen shift)
* CC[C@H]1SCN=C1[C@H](N)O, Ea = 45.9 ± 0.7 kcal/mol; energy change -24.9 ± 0.7 kcal/mol
* C=N/C(C=N)=C(\S)CC.O, Ea = 50.2 ± 0.7 kcal/mol; energy change 10.2 ± 0.7 kcal/mol  (loss of water)
* CC/C(S)=C1/NCOC1N, Ea = 55.7 ± 0.7 kcal/mol; energy change -11.3 ± 0.7 kcal/mol
* CCC(S)=C=NC.N=CO, Ea = 64.3 ± 0.7 kcal/mol; energy change 17.9 ± 0.7 kcal/mol